Isomers by computed energy, eV (gas phase, electronic energies; best shapes found; machine-learned potential, ±0.02 eV)

isomer,energy
C=C(C#N)C(C)(F)Cl,0.00
C=CC(F)(Cl)CC#N,0.15
C=C(F)C(=C)C(=N)Cl,0.68
C=C1C(N)=CC1(F)Cl,0.97
C=C1C(=N)CC1(F)Cl,1.00
N=C1CC(Cl)=C1CF,1.09
C=C1N[C]CC1(F)Cl,1.70
FC1(Cl)CC2=C1CN2,3.25

isomer,energy
C[C@](F)(Cl)[C@H]1CCOC1,0.00
C=C(CCO)C(C)(F)Cl,0.42
C[C@@](F)(Cl)[C@@]1(C)CCO1,0.58